Substitution at carbon, calculated (gas phase, electronic energies; relative to the pair in contact; products in contact; closed-shell steps only; ±0.03 eV)

reaction energy, barrier in eV
C[O-].O=[N+]([O-])/C=C/CF>>CO/C=C\CF.O=N[O-]  -1.32  1.23
CC(=O)/C=C/[N+](=O)[O-].[Br-]>>CC(=O)/C=C/Br.O=N[O-]  +0.74  1.27
CC/C=C/[N+](=O)[O-].C[S-]>>CC/C=C\SC.O=N[O-]  -0.75  1.54
O=[N+]([O-])/C=C\CO.[CH2-]C#N>>C=C=N/C=C/CO.O=N[O-]  -0.55  1.68
Nc1ccc(/C=C/[N+](=O)[O-])cc1.[F-]>>Nc1ccc(/C=C\F)cc1.O=N[O-]  -0.03  1.76
O=[N+]([O-])/C=C/CF.[Cl-]>>FC/C=C\Cl.O=N[O-]  +0.85  1.89
NC/C=C/[N+](=O)[O-].[Br-]>>NC/C=C\Br.O=N[O-]  +0.89  2.02
NC/C=C/[N+](=O)[O-].[Cl-]>>NC/C=C\Cl.O=N[O-]  +0.69  2.04
CC(C)(C)/C=C/[N+](=O)[O-].[Cl-]>>CC(C)(C)/C=C\Cl.O=N[O-]  +0.77  2.06
Nc1ccc(/C=C/[N+](=O)[O-])cc1.[Br-]>>Nc1ccc(/C=C\Br)cc1.O=N[O-]  +1.06  2.27
NC(=O)/C=C/[N+](=O)[O-].[Cl-]>>NC(=O)/C=C\Cl.O=N[O-]  +1.11  2.29
O=N[O-].O=[N+]([O-])/C=C/O>>O=NO/C=C\O.O=N[O-]  +1.14  2.42
CS/C=C\[N+](=O)[O-].[Cl-]>>CS/C=C/Cl.O=N[O-]  +1.13  2.47
CC#[O+].N#CC/C=C/[N+](=O)[O-]>>CO[N+](=O)/C=C/CC#N.[C-]#[O+]  +0.49  2.82
CN(C)/C=C\[N+](=O)[O-].[F-]>>C/N=C\C=[N+]([O-])[O-].CF  +0.37  3.00